Isomers, calculated energies in kcal/mol (gas phase, electronic energies; best shapes found; from a machine-learned potential, ±0.8 kcal/mol)

CC(=O)OCC(=O)NCCF < CC1(O)OCC(=O)N1CCF < CC(=O)N(CCF)C(=O)CO < CC(=O)OC/C(O)=N\CCF < C=C(O)OCC(=O)NCCF ≈ CC(=O)OC[C@@]1(O)NC[C@H]1F
0.0, 6.0, 8.8, 16.6, 28.1, 28.1